Calculated relative energies of isomers, kcal/mol (gas phase, electronic energies; best shapes found)

| isomer | energy |
|---|---|
| NC(=O)C1=CCC1=O | 0.0 |
| C/C=C1/C(=O)N=C1O | 12.0 ± 0.6 |
| C=CC1=C(O)NC1=O | 22.9 ± 0.6 |
| NC1(O)C=CC1=C=O | 40.1 ± 0.6 |
| O=C1NC2(O)CC=C12 | 53.0 ± 0.6 |
| [O-]C1=C=CCC(O)=[NH+]1 | 70.8 ± 2.1 |
| OC1=NC2(O)CC=C12 | 72.1 ± 0.6 |

---

| isomer | energy |
|---|---|
| C=C(CC[O-])C(F)F | 0.0 |
| C=C([CH-]CO)C(F)F | 5.5 ± 0.6 |
| C=C(CCO)[C-](F)F | 10.8 ± 0.6 |
| FC(F)[C-]1CCOC1 | 13.2 ± 0.6 |
| [CH-]=C(CCO)C(F)F | 16.1 ± 0.6 |
| C=C(C[CH-]O)C(F)F | 35.5 ± 0.6 |

---

| isomer | energy |
|---|---|
| FC(F)(F)CCC(Cl)c1ccco1 | 0.0 |
| FC(F)(F)CC/C=C1/C=CC(Cl)O1 | 10.4 ± 0.9 |
| O=CC=C=CC(Cl)CCC(F)(F)F | 29.7 ± 0.9 |
| O=CCC#CC(Cl)CCC(F)(F)F | 33.7 ± 0.9 |

---

| isomer | energy |
|---|---|
| CC(=O)/C(=C(/C)N)C(O)Br | 0.0 |
| CC(=N)/C(=C(/C)O)C(O)Br | 6.4 ± 0.7 |
| C=C(O)/C(=C(/C)N)C(O)Br | 20.9 ± 0.7 |

---

| isomer | energy |
|---|---|
| O=C1N=C(Cl)CC1F | 0.0 |
| O=C1[C@@H]2C[C@](F)(Cl)N12 | 47.5 ± 0.6 |
| O=C1[C@H]2N[C@@](F)(Cl)[C@@H]12 | 53.5 ± 0.6 |

---

| isomer | energy |
|---|---|
| C=CCC(O)CC(=C)[O-] | 0.0 |
| C=CCC(O)/C=C(\C)[O-] | 6.8 ± 0.4 |
| C=CCC([O-])CC(C)=O | 8.4 ± 0.4 |
| C=C[CH-]C(O)CC(C)=O | 21.2 ± 0.4 |
| C=[C-]CC(O)CC(C)=O | 32.9 ± 0.4 |
| CC(=O)CC1C[CH-]CO1 | 35.6 ± 0.4 |

---

| isomer | energy |
|---|---|
| CC1C[C-](C#N)CO1 | 0.0 |
| C=C(C#N)[CH-]C(C)O | 1.8 ± 0.6 |
| C=C(C#N)CC(C)[O-] | 1.9 ± 0.6 |
| [CH-]=C(C#N)CC(C)O | 8.7 ± 0.6 |
| C=C(C#N)CC([CH2-])O | 29.1 ± 0.6 |
| C=C(C#N)C[C-](C)O | 33.7 ± 0.6 |

---

| isomer | energy |
|---|---|
| C=CCCC(Cl)c1ccco1 | 0.0 |
| C=C=CC(=O)C(Cl)CCC=C | 28.2 ± 0.8 |
| C=CC[C@@H]1[C@@H](Cl)[C@]12C=CCO2 | 31.9 ± 0.8 |
| C=CCCC(Cl)=C=CCC=O | 33.9 ± 0.8 |

---

| isomer | energy |
|---|---|
| C=C[C@](O)(F)[C@H](C)C=O | 0.0 |
| C=C[C@@H](C)[C@@](O)(F)C=O | 1.5 ± 0.6 |
| C[C@@H]1[C@@H]2C[C@@H](O2)[C@]1(O)F | 10.8 ± 0.6 |

---

| isomer | energy |
|---|---|
| C=CCC([O-])S(C)(=O)=O | 0.0 |
| C=CCC(O)S(=C)(=O)[O-] | 12.1 ± 0.7 |
| C=C[CH-]C(O)S(C)(=O)=O | 19.9 ± 0.7 |
| C=CCC(O)=S(C)(=O)[O-] | 25.2 ± 0.6 |